Loss of butadiene: 6 computed examples (gas phase, no zero-point energy; products apart; closed-shell steps only)

reaction energy, barrier in kcal/mol
C=CCCO/C=C/C(F)(F)F>>C=CC=C.O=CCC(F)(F)F  6.4 ± 0.8  50.0 ± 0.8
C=CCCO/C=C/CF>>C=CC=C.O=CCCF  5.2 ± 0.6  50.4 ± 0.6
C=CCCO/C=C/C(=C)C>>C=C(C)/C=C/O.C=CC=C  12.4 ± 0.4  71.6 ± 0.4
C=C=CCC(O)CC>>C=CC=C.CCC=O  1.6 ± 0.3  44.7 ± 0.3
C=CCCO/C=C\NC(C)=O>>C=CC=C.CC(=O)NCC=O  5.8 ± 0.8  48.7 ± 0.8
C=CCCO/C=C/B(O)O>>C=CC=C.O=CCB(O)O  4.9 ± 0.7  50.3 ± 0.7